Computed reactions and their energies (electronic energies, gas phase; products apart; closed-shell steps only; ±2 kJ/mol)

CC1(C=O)CC=C1CC#N
- C=C/C(CC#N)=C(/C)C=O: ΔE = -28 kJ/mol
- C[C@]12C=C[C@@]1(CC#N)[C@H]2O: ΔE = 123 kJ/mol
- C=O.CC1=CC=C1CC#N: ΔE = 275 kJ/mol

CCCC#CC(=O)CCC
- C=CC.CCCC=C=C=O: ΔE = 131 kJ/mol
- CCCC(O)=C=C1CC1C: ΔE = 115 kJ/mol

C=C[C@H](C)N[C@H]1CO1
- C=CC(C)NCC=O: ΔE = -74 kJ/mol
- C=CC(C)/N=C\CO: ΔE = -37 kJ/mol
- C/C=C/C.N=C1CO1: ΔE = 68 kJ/mol
- C=CC(C)NC(C)=O: ΔE = -182 kJ/mol
- C/C=C\C.N=C1CO1: ΔE = 72 kJ/mol
- C[C@@H]1N[C@H]2C[C@@H]1CO2: ΔE = -141 kJ/mol
- C=CC=C.NC1CO1: ΔE = 68 kJ/mol